Isomers by computed energy, kcal/mol (electronic energies, gas phase; best shapes found; from a machine-learned potential)

| isomer | energy |
|---|---|
| CC(C)/C(F)=C\C(=O)F | 0 |
| CC(C)=C(F)CC(=O)F | 3 ± 1 |
| C=C(C)C(F)CC(=O)F | 4 ± 1 |
| CC1(C)[C@H](C(=O)F)[C@@H]1F | 13 ± 1 |
| CC(C)(C=C=O)C(F)F | 14 ± 1 |
| C=C(C)C(F)/C=C(\O)F | 24 ± 1 |
| C=C(C)C(F)/C=C(/O)F | 27 ± 1 |
| CC1(C)/C(=C(\O)F)C1F | 46 ± 1 |

| isomer | energy |
|---|---|
| COC(N)/N=C/SN=N | 0 |
| C=NC(NNN=S)OC | 29 ± 1 |
| COC1NN1CSN=N | 36 ± 1 |

| isomer | energy |
|---|---|
| C=CC(C#N)PN | 0 |
| C[C@@H]1NP[C@H]1C#N | 2 ± 1 |
| C=CNPC=C=N | 24 ± 1 |

| isomer | energy |
|---|---|
| O=C(Cl)C1=COCC(S)=N1 | 0 |
| O=C(Cl)C1=NC(S)=COC1 | 7 ± 1 |
| O=C(Cl)C1=NC(=S)COC1 | 9 ± 1 |
| O=C(Cl)[C@@H]1CO[C@@H]2SC2=N1 | 29 ± 1 |
| O/C(Cl)=C1\C=[O+]CC([S-])=N1 | 40 ± 2 |